Isomers, calculated energies in kcal/mol (gas phase, electronic energies; best shapes found; machine-learned potential, ±0.5 kcal/mol)

NC1NCC(=O)O1  0.0
N=CNCC(=O)O  0.5
O=C1CNCNO1  47.6
C=NCC(=O)ON  55.1
OC12CNCN1O2  62.4
OC1=CNCNO1  65.6
OC12CN1CNO2  78.3

---

CSC(=S)CO  0.0
CS/C(S)=C\O  4.8
CS[C@@H]1S[C@@H]1O  7.9
CSC1(O)CS1  8.7
CSC1(S)CO1  25.3
[CH2-][S+]1SC1CO  37.9
C[SH]1=[O+]CC=1[S-]  64.0
[CH2-][SH+]C(=S)CO  66.4

---

O=C(O)C(S)CCl  0.0
O=C(O)C(Cl)CS  1.9
OC1(O)SCC1Cl  19.9
OC(O)=C(Cl)CS  23.4

---

C=C(CC)N=C=N[SiH2]CC  0.0
CC[SiH2]N=C=NC1(C)CC1  9.5
CC[SiH2]/N=C1/CC(CC)=N1  14.5